[1,2] shift of a group, calculated barrier and reaction energy (gas phase, electronic energies; closed-shell steps only)

barrier, reaction energy in kJ/mol
- O=C(F)B1CC1Cl → [O+]#C[B-]1(F)CC1Cl: 20 ± 2, -176 ± 2
- COCC(N=S)[SiH2]C → COC/C=[N+](\[S-])[SiH2]C: 69 ± 9, -112 ± 9
- C[C@](S)(Cl)[C@]1(O)CC1=S → C[C-]([SH+]Cl)C1(O)CC1=S: 150 ± 3, 123 ± 3
- C=C(/C=N\SC)C(O)(F)BO → C=C(/C=N\SC)[BH-](O)C(=[OH+])F: 153 ± 3, 86 ± 3
- C/N=C(\C)[C@](S)(Cl)C[C@H](O)S → C/N=C(\C)[C-](CC(O)S)[SH+]Cl: 165 ± 3, 98 ± 3
- CC1(CBr)CNCSS1 → CC1(CBr)CNCS1=S: 219 ± 9, 54 ± 3
- [N-]=[N+]=NC[N+](=O)[O-] → [N-]=[N+]=NCON=O: 232 ± 2, -5 ± 2
- [N-]=[N+]=NCc1ccc([N+](=O)[O-])cc1 → [N-]=[N+]=NCc1ccc(ON=O)cc1: 270 ± 4, 5 ± 4
- O=CS[C@H]1S[C@@H]1S → O=CSC1[CH-][S+]1S: 310 ± 9, 201 ± 2
- CCOC(F)(F)Br → CCO[C-](F)[Br+]F: 348 ± 2, 264 ± 2